Calculated reactions (gas phase, no zero-point energy; reactants and products apart; closed-shell steps only)

reactant: CC1C=C1[C:2]N.OC[SiH](O)[OH:1]
product: C[C@@H]1C=C1[C@@H:2](N)[O:1][Si@H](O)CO
bonds: broken O1-H3; formed O1-C2, H3-C2
barrier: 6 ± 3 kJ/mol
reaction energy: -171 ± 3 kJ/mol

reactant: CC1C=C1[C:2]N.O[SiH](O)C[OH:1]
product: C[C@@H]1C=C1[C@@H:2](N)[O:1]C[SiH](O)O
bonds: broken O1-H3; formed O1-C2, H3-C2
barrier: 61 ± 3 kJ/mol
reaction energy: -192 ± 3 kJ/mol

reactant: CC1C([C][NH2:3])=[CH:2]1.O[SiH](O)C[OH:1]
product: CC1C(=C=[NH:3])[CH2:2]1.O[SiH](O)C[OH:1]
bonds: broken O1-H4, N3-H5; formed O1-H5, H4-C2
barrier: 62 ± 3 kJ/mol
reaction energy: -163 ± 3 kJ/mol

reactant: C[C:2](C)([CH3:1])[S:3]CCl
product: C[C:2](C)=[CH2:1].ClC[SH:3]
bonds: broken C1-H4, C2-S3; formed S3-H4
barrier: 276 ± 2 kJ/mol
reaction energy: 98 ± 2 kJ/mol

reactant: C[C:1](C)(C)[S:2][CH2:3]Cl
product: C[CH:1](C)C.Cl[CH:3]=[S:2]
bonds: broken C1-S2, C3-H4; formed C1-H4
barrier: 304 ± 9 kJ/mol
reaction energy: 90 ± 2 kJ/mol

reactant: CC(C)([CH3:1])[S:2][CH2:3]Cl
product: CC1(C)[CH2:1][S:2]1.Cl[CH3:3]
bonds: broken C1-H4, S2-C3; formed C1-S2, C3-H4
barrier: 387 ± 9 kJ/mol
reaction energy: 73 ± 2 kJ/mol